Loss of hydrogen fluoride: 15 computed examples (gas phase, no zero-point energy; products apart; closed-shell steps only; ±0.5 kcal/mol)

(reaction energy; kcal/mol)
- C=C1CNC1(F)C(C)C → C=C1CN=C1C(C)C.F: +11
- FC1(S)C=CCC1 → F.S=C1C=CCC1: +3
- F[B-](F)(F)[NH2+]Cc1ccco1 → F.FB(F)NCc1ccco1: +32
- C=C(Cl)[C@@H](O)[C@](N)(F)S → C=C(Cl)C(O)C(=N)S.F: +10
- CB1CC1(O)F → CB1CC1=O.F: +18
- O/C(F)=C/CS → F.O=C=CCS: +9
- FC1(S)C=CCC1 → F.SC1=CC=CC1: +9
- FC(S)C(=S)Cl → F.S=CC(=S)Cl: +10
- FC1(S)CSCCO1 → F.SC1=CSCCO1: +14
- CC(C)COC(N)C(=N)F → CC(C)COC(N)C#N.F: +5
- CN1[C@@H](O)[C@@H]1F → C/N=C/[C]O.F: +40
- CCC#CC(C)F → CC=C=C=CC.F: +19
- CC[C@@H](F)S[C@H](Br)C[C@@H](C)Br → C/C=C/S[C@H](Br)C[C@@H](C)Br.F: +13
- CC1=C(Br)C(F)C1 → CC1=C(Br)C=C1.F: +52
- FP1CN1 → C1=PN1.F: +64